Isomers, calculated energies in kcal/mol (electronic energies, gas phase; best shapes found; machine-learned potential, ±0.7 kcal/mol)

isomer,energy
CC1=CSN=C(F)C1CN,0
CC1=CSN[C@@]2(F)NC[C@@H]12,11
CC1=C[SH+][N-]C(F)=C1CN,33

isomer,energy
C/C1=C\SCC(=O)CCO1,0
C=C(C=S)OCCC(C)=O,0
C=C1CCOC(C)(C=S)O1,2
C=C(CC=O)O/C(C)=C\S,3
C=CC(=C)OC(C)(O)C=S,9
CC(=O)CCOC(C)=C=S,9
C=C(O)CCOC(=C)C=S,14

isomer,energy
CC(C)C(=O)CO,0
CC(C)C(O)C=O,4
CC(C)/C(O)=C\O,15

isomer,energy
C=CCC(S)(Cl)C#N,0
C=C/C=C(/N)C(=S)Cl,4
C=C[C@@H]1C(=N)[C@]1(S)Cl,33